Loss of carbon dioxide, calculated barrier and reaction energy (gas phase, no zero-point energy; products apart; closed-shell steps only; ±3 kJ/mol)

(barrier, reaction energy; kJ/mol)
O=C(O)Cc1cnco1>>C=C1CN=CO1.O=C=O  196  33
O=C(O)c1cnco1>>O=C=O.c1cocn1  290  -21
O=C(O)Cc1cnco1>>Cc1cnco1.O=C=O  319  -34
CC(CC(=O)O)OS(C)(=O)=O>>CC(C)OS(C)(=O)=O.O=C=O  324  -25